Computed reactions and their energies (electronic energies, gas phase; reactants and products apart; closed-shell steps only; from a machine-learned potential)

{
 "reactant": "C=NCCF.Nc1nnc(N)[nH]1",
 "reactions_kcal_mol": [
  {
   "product": "NC1=NNC(N)(C/N=C/CF)N1",
   "reaction_energy": -3.5,
   "error": 0.8,
   "type": "addition"
  },
  {
   "product": "CN(CCF)n1c(N)nnc1N",
   "reaction_energy": 4.2,
   "error": 0.8,
   "type": "addition"
  }
 ]
}


{
 "reactant": "C=C=NOC=S",
 "reactions_kcal_mol": [
  {
   "product": "C=C=NSC=O",
   "reaction_energy": -37.6,
   "error": 0.4,
   "type": "[1,3] shift of a group"
  }
 ]
}


{
 "reactant": "CN1NC[SiH2]1.OC(O)=S",
 "reactions_kcal_mol": [
  {
   "product": "CN1NC[SiH]1SC(O)O",
   "reaction_energy": -25.9,
   "error": 0.6,
   "type": "addition"
  },
  {
   "product": "CN1NC[SiH]1OC(O)=S.[H][H]",
   "reaction_energy": -23.4,
   "error": 0.6
  }
 ]
}


{
 "reactant": "C=NC(=C)C(C)(C)CC",
 "reactions_kcal_mol": [
  {
   "product": "C=C(C)CC.C=C=NC",
   "reaction_energy": 29.8,
   "error": 0.6
  },
  {
   "product": "C=C1NCCCC1(C)C",
   "reaction_energy": -18.1,
   "error": 0.6
  },
  {
   "product": "C=C1NCC(C)C1(C)C",
   "reaction_energy": -17.6,
   "error": 0.6
  }
 ]
}


{
 "reactant": "C/C(O)=C\\Br.C/C=C/CNS",
 "reactions_kcal_mol": [
  {
   "product": "CC(=O)[C@@H](Br)[C@H](C)CCNS",
   "reaction_energy": -35.0,
   "error": 0.8,
   "type": "addition"
  },
  {
   "product": "CC[C@@H](CNS)[C@@H](Br)C(C)=O",
   "reaction_energy": -35.1,
   "error": 0.8,
   "type": "addition"
  },
  {
   "product": "C[C@H](/C=C\\NS)[C@H](Br)[C@@H](C)O",
   "reaction_energy": -25.8,
   "error": 0.8,
   "type": "addition"
  },
  {
   "product": "C=C[C@@H](CNS)[C@@](C)(O)CBr",
   "reaction_energy": -21.5,
   "error": 0.8,
   "type": "addition"
  },
  {
   "product": "C/C=C/CNSC(C)(O)CBr",
   "reaction_energy": -26.7,
   "error": 0.8,
   "type": "addition"
  }
 ]
}


{
 "reactant": "O=NC1=C(CBr)CNN1",
 "reactions_kcal_mol": [
  {
   "product": "O/N=C1/NNC/C1=C/Br",
   "reaction_energy": -8.6,
   "error": 0.7,
   "type": "[1,5] hydrogen shift"
  },
  {
   "product": "O[N-]C1=C(CBr)C[NH+]=N1",
   "reaction_energy": 19.4,
   "error": 2.1,
   "type": "[1,4] hydrogen shift"
  },
  {
   "product": "[O-]/N=C1\\[NH+]=NCC1CBr",
   "reaction_energy": 0.0,
   "error": 0.7,
   "type": "hydrogen shift"
  },
  {
   "product": "[O-]/N=C1\\N[NH+]=CC1CBr",
   "reaction_energy": 23.6,
   "error": 0.7,
   "type": "[1,2] hydrogen shift"
  },
  {
   "product": "O/N=c1\\[nH][nH]cc1CBr",
   "reaction_energy": -28.3,
   "error": 0.7,
   "type": "[1,5] hydrogen shift"
  },
  {
   "product": "[O-]/N=C1\\N[NH2+]C\\C1=C/Br",
   "reaction_energy": 32.0,
   "error": 0.6,
   "type": "[1,4] hydrogen shift"
  }
 ]
}


{
 "reactant": "CC[C@@]1(F)NCC[C@@]1(F)S",
 "reactions_kcal_mol": [
  {
   "product": "CC[C@@]1(F)[NH2+]CC[C@@]1(F)[S-]",
   "reaction_energy": 21.3,
   "error": 0.7,
   "type": "[1,4] hydrogen shift"
  },
  {
   "product": "CCC1=NCCC1(F)S.F",
   "reaction_energy": 8.4,
   "error": 0.7,
   "type": "loss of hydrogen fluoride"
  },
  {
   "product": "CCC1(F)NCCC1=S.F",
   "reaction_energy": 12.0,
   "error": 0.7,
   "type": "loss of hydrogen fluoride"
  },
  {
   "product": "CCC1(S)NCCC1(F)F",
   "reaction_energy": -1.4,
   "error": 0.7
  },
  {
   "product": "CCC1(F)NCC=C1S.F",
   "reaction_energy": 10.0,
   "error": 0.7,
   "type": "loss of hydrogen fluoride"
  },
  {
   "product": "CCC1(F)NCC=C1F.S",
   "reaction_energy": 21.6,
   "error": 0.7,
   "type": "loss of hydrogen sulfide"
  },
  {
   "product": "CC[C@@]1(F)[NH2+]C[CH-][C@@]1(F)S",
   "reaction_energy": 67.5,
   "error": 0.7,
   "type": "hydrogen shift"
  },
  {
   "product": "CCNC(F)(CC)C(F)=S",
   "reaction_energy": 13.2,
   "error": 0.7
  },
  {
   "product": "CC[C@@]1(F)NC[C@@H](S)[C@H]1F",
   "reaction_energy": -0.8,
   "error": 0.7
  }
 ]
}


{
 "reactant": "CO[C@@]1([C@@H](C)[SiH2]C)N[C@@H]1C",
 "reactions_kcal_mol": [
  {
   "product": "CC/N=C(\\OC)C(C)[SiH2]C",
   "reaction_energy": -18.6,
   "error": 0.7
  },
  {
   "product": "C/C=N/[C@H](OC)[C@@H](C)[SiH2]C",
   "reaction_energy": -13.3,
   "error": 0.7
  }
 ]
}